Addition, calculated reaction energy (gas phase, no zero-point energy; relative to separate molecules; closed-shell steps only)

(reaction energy; kcal/mol)
C1=CCC=C1.OC/C=C\CCl | OCC(CCCl)C1C=CC=C1 | -24.3 ± 0.8
CS(=O)(=O)/C=C/CCl.[SiH4] | CS(=O)(=O)C([SiH3])CCCl | -34.2 ± 0.6
C1=CCC=C1.C=CCCl | Cl/C=C/CC1C=CCC1 | -20.2 ± 0.6
FC(F)/C=C/CCl.O=[O+][O-] | OOOC(Cl)/C=C/C(F)F | -44.5 ± 0.8
COc1ccc(/C=C/CCl)cc1.NO | COC1(NO)C=CC(/C=C/CCl)=CC1 | +11.1 ± 1.0
C#N.OCC/C=C\CCl | N=CC(/C=C/Cl)CCO | -7.4 ± 0.6
C=CO.O/C=C/CCl | O=CC(CCl)CCO | -28.3 ± 0.6
C=CCCl.O=CO | OC(O)C/C=C/Cl | -3.4 ± 0.5
Cl.NC(=O)/C=C/CCl | NC(O)(Cl)/C=C/CCl | +7.6 ± 0.6
CS/C=C/CCl.NN | CSC(CCCl)NN | -22.5 ± 0.6
C#CC/C=C\CCl.C#N | C=NC=C=C/C=C\CCl | -7.5 ± 0.6
C#N.[SiH3]/C=C\CCl | C=N[SiH2]/C=C\CCl | -21.9 ± 0.5
C=COC.FC/C=C/CCl | CO[C@H](C)[C@H](/C=C/Cl)CF | -22.8 ± 0.7
C=CO.OC/C=C/CCl | C=COC(CCl)CCO | -16.7 ± 0.6
BO.NC(=O)/C=C\CCl | N/C(=C/CCCl)OBO | -41.4 ± 0.6